Calculated barriers (gas phase, electronic energies; from a machine-learned potential, ±0.9 kJ/mol)

reactant: [CH2+]/[CH:3]=[CH:1]/[CH3:2]
product: [CH2+][CH:3]1[CH2:1][CH2:2]1
bonds: broken C2–H4; formed C1–H4, C2–C3
barrier: 152 kJ/mol